Calculated reaction energies (electronic energies, gas phase; products apart; ±3 kJ/mol)

CC(=O)OC1CN1CC(=O)O
  CC(=O)N(CC=O)CC(=O)O   reaction energy -82 kJ/mol
  C[C@]1(O)OC(O)=CN2C[C@H]2O1   reaction energy +140 kJ/mol
  CC(=O)OCC/N=C/C(=O)O   reaction energy -58 kJ/mol
  CC(=O)O.O=C(O)CN1C=C1   reaction energy +237 kJ/mol  (loss of acetic acid)
  C=C(O)OC1CN1CC(=O)O   reaction energy +115 kJ/mol  ([1,3] hydrogen shift)
  C=C=O.O=C(O)CN1CC1O   reaction energy +155 kJ/mol  (loss of ketene)
  CC(=O)OC1CN1C.O=C=O   reaction energy -26 kJ/mol  (loss of carbon dioxide)